Calculated relative energies of isomers, kcal/mol (electronic energies, gas phase; best shapes found; machine-learned potential)

isomer,energy
NOC=C=CC=O,0.0
CC(=O)C#CON,4.1 ± 0.5
NOC#CC1CO1,34.4 ± 0.5

isomer,energy
CCC(Br)=C=NC,0.0
CCN(C)C#CBr,24.3 ± 0.5
CC[N+]1(C)[C-]=C1Br,60.2 ± 0.5

isomer,energy
[O-][N+]#C/C=C/CF,0.0
[O-][N+]#C/C=C\CF,0.6 ± 0.5
ON=C=C=CCF,21.2 ± 0.5
O=NC=C=CCF,21.7 ± 0.5
O/N=C(/F)C1=CC1,23.6 ± 0.5

isomer,energy
C[C@@H]1C[Si@@H](NSN)S1,0.0
CC1C[SiH2]N(SN)S1,26.5 ± 0.6
CC(S)C[SiH2]N=S=N,36.2 ± 0.6
CC(C[SiH2]N)SN=S,37.8 ± 2.1